Loss of propene, calculated reaction energy and barrier (gas phase, electronic energies; products apart; closed-shell steps only)

reaction energy, barrier in kcal/mol
C=CCC1(Br)CCS1 → BrC1=CCS1.C=CC: 28.6 ± 0.6, 64.1 ± 0.6
CCCOC(=C=C=N)NC → C=CC.CNC(=O)C=C=N: -11.8 ± 0.7, 43.2 ± 0.7
CC(C)ON(C#N)C(C)(C)O → C=CC.CC(C)(O)N(O)C#N: 22.9 ± 0.8, 66.8 ± 0.8
C=CCOPO → C=CC.O=PO: -14.9 ± 0.4, 27.2 ± 0.4
CCCCC(N)CCC → C=CC.CCCC[CH-][NH3+]: 90.8 ± 0.6, 94.0 ± 0.6
CC(C)OC#CCON → C=CC.NOCC=C=O: -11.2 ± 0.7, 32.5 ± 0.6
C=NC(C)(Cl)OC(C)C → C=CC.C=NC(C)(O)Cl: 19.0 ± 0.6, 66.2 ± 0.6
COCC(=C=O)C(C)C → C=CC.COCC#CO: 56.6 ± 0.4, 71.1 ± 0.4